Easiest reactions found, calculated (gas phase, no zero-point energy; products apart; from a machine-learned potential, ±0.03 eV)

Reactions of O=C=NC1(Cl)CCCC1
* O=C(Cl)N=C1CCCC1, energy change +0.24 eV, barrier 1.62 eV
* ClC1=CCCC1.N#CO, energy change +1.83 eV, barrier 2.51 eV
* ClC1=CCCC1.N=C=O, energy change +0.76 eV, barrier 3.02 eV
* C=CCC/C(Cl)=N\C=O, energy change +1.40 eV, barrier 3.35 eV
* OC1=N[C@]2(Cl)CC[C@H]1C2, energy change +0.29 eV, barrier 3.70 eV
* O=C1CCCCC(Cl)=N1, energy change +0.34 eV, barrier 3.71 eV